Easiest reactions found, calculated (electronic energies, gas phase; products apart; closed-shell steps only; ±0.6 kcal/mol)

reaction, barrier, reaction energy (kcal/mol)
N[C@@H]1ONC[C@@H]1Cl >> N=CC(Cl)CNO  53.5  9.2
N[C@@H]1ONC[C@@H]1Cl >> Cl.NC1C=CNO1  64.6  15.9
NC1=CCC(F)=CO1 >> N=C1CCC(F)=CO1  62.2  -5.6
NC1=CCC(F)=CO1 >> N=C=CC/C(F)=C\O  70.4  25.1
NC1=CCC(F)=CO1 >> N[C@@]12C=C[C@H](F)[C@@H]1O2  80.0  14.2
NC1=CCC(F)=CO1 >> N=C1OC[C@@]2(F)C[C@@H]12  85.7  4.7
NC1=CCC(F)=CO1 >> F.NC1=CC=C=CO1  95.5  45.0
NC1=CCC(F)=CO1 >> F.NC1=CCC#CO1  97.9  79.8
C#C[C@@H](B[C@@](N)(O)F)[C@H](C)F >> C#CC([BH-](F)C(N)=[OH+])C(C)F  20.6  -48.7